Easiest reactions found, calculated (gas phase, no zero-point energy; products apart; machine-learned potential, ±3 kJ/mol)

{
 "reactant": "BSCCC=C",
 "reactions_kj_mol": [
  {
   "product": "CC1BSCC1",
   "barrier": 45,
   "reaction_energy": -122
  },
  {
   "product": "C=C1BSCC1.[H][H]",
   "barrier": 158,
   "reaction_energy": 17,
   "type": "loss of hydrogen"
  },
  {
   "product": "C=CC1BSC1.[H][H]",
   "barrier": 229,
   "reaction_energy": 105,
   "type": "loss of hydrogen"
  }
 ]
}

* * *

{
 "reactant": "C=C(CCC(C)[SiH3])N=O",
 "reactions_kj_mol": [
  {
   "product": "CC([SiH3])CCC1=NOC1",
   "barrier": 159,
   "reaction_energy": -4,
   "type": "ring closure (ring of 4)"
  },
  {
   "product": "CC1=NO[SiH2]C(C)CC1",
   "barrier": 212,
   "reaction_energy": -250
  }
 ]
}

* * *

{
 "reactant": "C[C@@H](F)/C(=C/N)[C@@](C)(N)F",
 "reactions_kj_mol": [
  {
   "product": "C/C(N)=C(\\C=N)C(C)F.F",
   "barrier": 70,
   "reaction_energy": 50,
   "type": "loss of hydrogen fluoride"
  },
  {
   "product": "C.CC(F)/C(C=N)=C(\\N)F",
   "barrier": 303,
   "reaction_energy": 102,
   "type": "loss of methane"
  }
 ]
}